Calculated relative energies of isomers, kJ/mol (gas phase, electronic energies; best shapes found; ±3 kJ/mol)

isomer,energy
NC1NCCC1=S,0
NSC1=CNCC1,34
N=[S+][C-]1CCNC1,127
NSC1[C]NCC1,157

---

isomer,energy
C=C/C(=N/O)C(=S)C1(P)NP1,0
C=C/C(N=O)=C(S)\C(P)=N\P,57
C=C/C(N=O)=C(/S)C1(P)NP1,60

---

isomer,energy
CCCNC=S,0
CCC(=N)CS,21
CCC(N)C=S,49
CC[C@H]1N[C@@H]1S,95

---

isomer,energy
CCCC(N)(CN)SC,0
CCC(N)(CN)CSC,5
CCCC(C)(CN)SN,30

---

isomer,energy
C=C(O)/C(C)=[N+](\[O-])[SiH2]C,0
C[SiH2]C(C)(N=O)C(C)=O,47
C=C(O)C(C)(N=O)[SiH2]C,103

---

isomer,energy
C[C@H]1S[C@]1(C)C/C=N\S,0
C/C(=C\C=N/S)C(C)S,7
C/C(=C\C=[NH+]/[S-])C(C)S,19
C[C@H]1S[C@]1(C)/C=C/NS,19
C/C=C(\C)C(S)/C=N\S,27
C=C(/C=C\NS)C(C)S,36

---

isomer,energy
FPC1=CCCC1,0
C/C(=P/F)C1CC1,66
FP1CC1C1CC1,78
C=CCC(=C)PF,82
C=C1C(CC)P1F,89
C=C(PF)C1CC1,99
C=C1C2CC[PH]12F,183

---

isomer,energy
NC1=C(BO)C(Br)CC1=O,0
N=C1C(BO)=C(Br)CC1O,69
NC1=C(BO)C(Br)=CC1O,82
NC1=C(O)CC(Br)=C1BO,94
[NH2+]=C1C(BO)=C(Br)CC1[O-],200
NC1=C=C(Br)CC1(O)BO,280

---

isomer,energy
CC1=NC(C#N)=CCN1,0
CC1N=C(C#N)C=CN1,25
C=C1N=C(C#N)CCN1,44
C=C/C(C#N)=N\C(C)=N,85
C[C@]12N=C(C#N)C[C@H]1N2,87
C[C@H]1N=C(C#N)[C@@H]2CN12,106

---

isomer,energy
N#CP(Cl)C(=N)NCl,0
N#CP(Cl)C1(Cl)NN1,54
N#C/[P+](Cl)=C(/Cl)N[NH-],54
N=C(Cl)NN=C=PCl,57
N#C/[P+](Cl)=C(\Cl)N[NH-],81
ClC1=NP1C1(Cl)NN1,215